Computed reactions, easiest found (electronic energies, gas phase; reactants and products apart; closed-shell steps only; machine-learned potential)

product, barrier, reaction energy (kJ/mol)

# C/C(=C\Br)NN.CC1=Nc2con1[nH]s2
C/C(=C\Br)N[NH2+]C1On2[nH]s[c-]1nc2C	54 ± 4	-27 ± 4

# C=CO[C@@H](CC)[C@](C)(N)CO
C/C=C/C(C)(N)CO.CC=O	189 ± 3	13 ± 3
C/C=C\C(C)(N)CO.CC=O	212 ± 3	29 ± 3
C/C=C/C(C)(N)CO.C=CO	296 ± 3	52 ± 3
CC[C@@H]1OCCN[C@]1(C)CO	358 ± 3	-64 ± 3
C=CO[C@@H](CC)[C@H](C)N.C=O	402 ± 3	92 ± 3
C=COCCC.CC(=N)CO	429 ± 3	55 ± 3

# C/C=C(/C)C(N)(S)OC
C/C=C(/C)C(=N)OC.S	136 ± 3	3 ± 3
C/C=C(/C)C(=S)OC.N	137 ± 3	-9 ± 3
C/C=C(/C)C(N)=S.CO	146 ± 3	-14 ± 3
CC[C@@]1(C)S[C@@]1(N)OC	201 ± 3	-34 ± 3
C/C=C(/C)C(=N)S.CO	215 ± 3	33 ± 3
C/C=C/C.COC(N)=S	265 ± 3	-29 ± 3

# CCN(C)C#CN=S
CCN(C)[C]C1=NS1	97 ± 2	60 ± 2
CCN(C)C(=S)C#N	196 ± 2	-251 ± 2

# ClC1NCCN1
C1=NCCN1.Cl	27 ± 2	38 ± 2
N=CNCCCl	273 ± 2	-1 ± 2
ClNC1CCN1	387 ± 2	181 ± 2

# C/C(=C\F)N=N.FC#CCl
CC1=NNC(F)=C(Cl)C1F	57 ± 3	-406 ± 3
CC1=NNC(Cl)=C(F)C1F	68 ± 3	-392 ± 3

# C=C(CC)C(C)(O)CC#CC
C=C(CC)C1(C)C/C(=C\C)O1	326 ± 2	-31 ± 2
C=C(CC)C(C)=O.CC#CC	350 ± 2	31 ± 2

# CC/C(=C/Cl)C(=O)CO
C=O.CCC(=C=O)CCl	248 ± 3	107 ± 3
C=O.CC/C(C=O)=C/Cl	435 ± 3	99 ± 3